Calculated start, saddle point and product (gas phase, electronic energies; ±0.8 kcal/mol)

C=C1CCCCC1(C)C(N)=O → C=C1CCCCC1(C)C(=N)O ([1,3] hydrogen shift)

Start (Å)
C 0.17 1.69 1.36
C 0.40 0.67 0.53
C 1.69 -0.10 0.56
C 1.44 -1.52 1.11
C 0.02 -1.98 0.78
C -0.43 -1.42 -0.56
C -0.60 0.12 -0.47
C -2.05 0.45 -0.09
C -0.39 0.71 -1.87
N 0.14 1.96 -1.92
O -0.72 0.10 -2.87
H -0.78 2.21 1.39
H 0.94 2.03 2.05
H 2.08 -0.17 -0.46
H 2.44 0.42 1.15
H 2.17 -2.20 0.68
H 1.59 -1.52 2.19
H -0.67 -1.65 1.56
H -0.03 -3.07 0.77
H 0.31 -1.66 -1.33
H -1.37 -1.85 -0.89
H -2.29 0.02 0.88
H -2.72 0.04 -0.84
H -2.22 1.53 -0.04
H 0.42 2.44 -1.09
H 0.22 2.40 -2.82

Saddle point (Å), 46 kcal/mol above the start
C 0.12 1.74 1.42
C 0.38 0.71 0.61
C 1.68 -0.05 0.67
C 1.43 -1.49 1.16
C 0.03 -1.98 0.73
C -0.36 -1.36 -0.60
C -0.60 0.17 -0.42
C -2.06 0.42 -0.05
C -0.36 0.84 -1.75
N 0.31 1.92 -2.03
O -0.85 0.39 -2.85
H -0.82 2.26 1.41
H 0.87 2.08 2.13
H 2.11 -0.08 -0.33
H 2.39 0.46 1.32
H 2.19 -2.15 0.74
H 1.52 -1.53 2.24
H -0.70 -1.70 1.49
H 0.02 -3.07 0.67
H 0.43 -1.53 -1.33
H -1.26 -1.80 -1.01
H -2.30 -0.07 0.89
H -2.70 0.03 -0.83
H -2.27 1.48 0.06
H 0.78 2.49 -1.35
H -0.19 1.48 -3.17

Product (Å), 12 kcal/mol from the start
C 0.12 1.73 1.48
C 0.40 0.73 0.64
C 1.69 -0.02 0.70
C 1.44 -1.47 1.15
C 0.05 -1.95 0.70
C -0.32 -1.30 -0.62
C -0.56 0.22 -0.43
C -2.03 0.47 -0.07
C -0.28 0.94 -1.74
N 0.39 1.99 -1.97
O -0.89 0.31 -2.78
H -0.83 2.26 1.46
H 0.85 2.05 2.21
H 2.14 -0.02 -0.30
H 2.40 0.48 1.37
H 2.21 -2.12 0.73
H 1.52 -1.54 2.24
H -0.69 -1.67 1.45
H 0.03 -3.03 0.62
H 0.48 -1.46 -1.35
H -1.22 -1.74 -1.05
H -2.28 -0.04 0.85
H -2.67 0.09 -0.87
H -2.24 1.53 0.05
H 0.78 2.35 -1.10
H -0.69 0.85 -3.56

Changing bonds at start, saddle and product (Å; atoms numbered as listed): N10–H26 1.00, 1.32, 2.24; O11–H26 2.49, 1.32, 0.97